Isomers, calculated energies in kcal/mol (gas phase, electronic energies; best shapes found; from a machine-learned potential, ±0.7 kcal/mol)

| isomer | energy |
|---|---|
| CSC1(C)NC=C(O)C1=O | 0.0 |
| CSC1(C)NCC(=O)C1=O | 4.6 |
| C=NC(C)(SC)C(=O)C=O | 26.5 |
| CS/C(C)=N\CC(O)=C=O | 33.1 |
| CS[C@@]1(C)N2CC(=O)[C@]21O | 38.0 |

---

| isomer | energy |
|---|---|
| C=C(CC(C)=N)C(O)CC | 0.0 |
| CC[C@@H](O)[C@]1(C)CC(C)=N1 | 3.7 |
| C=C(C)/N=C(/C)C(O)CC | 4.7 |

---

| isomer | energy |
|---|---|
| CNC1=NOC(CO)C1 | 0.0 |
| CNC(/C=C\CO)=N/O | 13.9 |
| CNC1=NOC1CCO | 25.1 |
| CN/C(=C/CCO)N=O | 27.7 |
| CNC1=[N+]([O-])OCCC1 | 40.6 |
| CN[C@@H](N=O)[C@@H]1CCO1 | 46.7 |

---

| isomer | energy |
|---|---|
| CCC([SiH2]N(C)N)PON | 0.0 |
| CC[SiH2]C(PON)N(C)N | 17.8 |
| CC[SiH2][C-](PON)N(C)[NH3+] | 51.7 |